Calculated reactions, lowest barriers found (gas phase, no zero-point energy; products apart; ±0.6 kcal/mol)

CC1=CN(CBr)C1Cl
1. CC(/C=N/CBr)=C\Cl; energy change -14.2 kcal/mol; barrier 27.2 kcal/mol
2. CC(=C/Cl)/C=N/CBr; energy change -13.3 kcal/mol; barrier 39.6 kcal/mol
OCOC[C@@H]1N[Si@@H]1O
1. C=CN[SiH](O)OCO; energy change -61.1 kcal/mol; barrier 17.6 kcal/mol
2. C=O.OC[C@@H]1N[Si@@H]1O; energy change 14.8 kcal/mol; barrier 51.7 kcal/mol
NP/C(CF)=N/C(=O)O
1. NP/C(=C\F)N=C(O)O; energy change 12.2 kcal/mol; barrier 36.5 kcal/mol
2. N/P=C(\CF)NC(=O)O; energy change -7.4 kcal/mol; barrier 43.5 kcal/mol
CC#CO[C@@H]1O[C@H]1N
1. CC#COC(O)C=N; energy change -14.8 kcal/mol; barrier 23.9 kcal/mol
CB1SCC[C@@](O)(NS)[Si@@H]1C
1. CB1SCCC(=O)[SiH]1C.NS; energy change 13.9 kcal/mol; barrier 45.1 kcal/mol
[BH3-][S+]1CC1C(F)F
1. FC(F)C1BSC1.[H][H]; energy change -11.2 kcal/mol; barrier 44.5 kcal/mol
2. BSCCC(F)F; energy change -35.6 kcal/mol; barrier 46.8 kcal/mol
3. BSC(C)C(F)F; energy change -35.4 kcal/mol; barrier 51.2 kcal/mol